Computed reactions, easiest found (gas phase, no zero-point energy; from a machine-learned potential, ±2 kJ/mol)

reactant: CC(=O)/C=C(\N)Cl
product: C/C(O)=C/C(=N)Cl
reaction energy: 5 kJ/mol
barrier: 26 kJ/mol